Loss of hydrogen, calculated (gas phase, no zero-point energy; products apart; closed-shell steps only; ±0.5 kcal/mol)

barrier, reaction energy in kcal/mol
N[C@H]1[C@@H]2C[C@H]12 | N=C1[C@@H]2C[C@H]12.[H][H] | 103 | 33
C/C=C(\O)C(CO)CCl | C=CC(=O)C(CO)CCl.[H][H] | 64 | 27
CC1OCNCO1 | CC1OC=NCO1.[H][H] | 91 | 18
CSN(C(C)N)C(C)(C)[SiH3] | CSN1C(N)C[SiH2]C1(C)C.[H][H] | 82 | 8
CC(F)(F)OCO | CC(F)(F)OC=O.[H][H] | 97 | 18
C[BH-](C)/[NH+]=C(\C)S | C[B-](C)=NC(C)=[SH+].[H][H] | 42 | 1
C[SiH2]C(O)(O)[SiH](C)Cl | C[SiH2][C@]1(O)O[Si@@]1(C)Cl.[H][H] | 59 | 18
SC1=C(Cl)CCN1 | S=C1NCC=C1Cl.[H][H] | 75 | 14
CC(=O)O[Si](C)(N)[SiH3] | CC(=O)O[Si]1(C)N[SiH2]1.[H][H] | 85 | 36
CS/C=N/[SiH2]Cl | CSC1=N[SiH]1Cl.[H][H] | 85 | 49